Calculated reactions, lowest barriers found (electronic energies, gas phase; reactants and products apart; closed-shell steps only)

From C/C=C\COC(C)(O)OCC
- C/C=C\COC(C)=O.CCO: energy change -1 ± 1 kcal/mol; Ea = 38 ± 1 kcal/mol
- C/C=C\CO.CCOC(C)=O: energy change -2 ± 1 kcal/mol; Ea = 46 ± 1 kcal/mol
- C=CC(C)OCC.CC(=O)O: energy change -5 ± 1 kcal/mol; Ea = 60 ± 1 kcal/mol
- C=CC(C)O.CCOC(C)=O: energy change -4 ± 1 kcal/mol; Ea = 60 ± 1 kcal/mol
- CCO[C@]1(C)OC[C@@H](CC)O1: energy change -14 ± 1 kcal/mol; Ea = 66 ± 1 kcal/mol
- C=CC=C.CCOC(C)(O)O: energy change 11 ± 1 kcal/mol; Ea = 70 ± 1 kcal/mol
- C/C=C\CO.C=C(O)OCC: energy change 24 ± 1 kcal/mol; Ea = 72 ± 1 kcal/mol
- C.C/C=C\COC(=O)OCC: energy change -9 ± 1 kcal/mol; Ea = 78 ± 1 kcal/mol

---

From CC(=O)/C(N)=C(/C)C(C)CN
- C[C@H](CN)[C@@]1(C)C(=N)[C@]1(C)O: energy change 34 ± 1 kcal/mol; Ea = 54 ± 1 kcal/mol
- C/C(O)=C1/N[C@]1(C)[C@@H](C)CN: energy change 32 ± 1 kcal/mol; Ea = 64 ± 1 kcal/mol
- C/C(O)=C(\N)[C@]1(C)C[C@H]1CN: energy change 24 ± 1 kcal/mol; Ea = 67 ± 1 kcal/mol

---

From C=CB(C)C(=C=O)NCF
- C[B-]1=CCC(=O)/C1=[NH+]\CF: energy change -1 ± 1 kcal/mol; Ea = 18 ± 1 kcal/mol
- C=CB(C)C(=C=O)N=C.F: energy change 14 ± 1 kcal/mol; Ea = 48 ± 1 kcal/mol
- C=C/C(=B/C)C(=O)NCF: energy change 9 ± 1 kcal/mol; Ea = 49 ± 1 kcal/mol
- C=CB(C)/C(C=O)=N\CF: energy change 6 ± 1 kcal/mol; Ea = 81 ± 2 kcal/mol

---

From CSOCON.[C-]1=C[SiH2]C=[NH+]1
- C[S+](OCON)[SiH]1[CH-]N[C]C1: energy change -8 ± 1 kcal/mol; Ea = 25 ± 1 kcal/mol
- C1=C[SiH2]C=N1.CSOCON: energy change -52 ± 1 kcal/mol; Ea = 27 ± 1 kcal/mol

---

From N=NP1[C@H]2O[C@H]21.O=C1PCC1=S
- O=C1PC=C1SNNP1[C@H]2O[C@H]21: energy change -20 ± 1 kcal/mol; Ea = 21 ± 1 kcal/mol

---

From CNCC(O)Br
- Br.CNCC=O: energy change 17 ± 1 kcal/mol; Ea = 36 ± 1 kcal/mol
- Br.CN/C=C/O: energy change 25 ± 1 kcal/mol; Ea = 47 ± 1 kcal/mol
- Br.OC1CNC1: energy change 30 ± 1 kcal/mol; Ea = 77 ± 1 kcal/mol
- CN/C=C/Br.O: energy change 16 ± 1 kcal/mol; Ea = 84 ± 1 kcal/mol
- CNC.O=CBr: energy change 18 ± 1 kcal/mol; Ea = 94 ± 1 kcal/mol

---

From CB1C(Br)CCN1O
- Br.CB1C=CCN1O: energy change 20 ± 1 kcal/mol; Ea = 50 ± 1 kcal/mol

---

From CCN(CC)C(C)NC
- C=C.CCNC(C)NC: energy change 19 ± 1 kcal/mol; Ea = 67 ± 1 kcal/mol
- C=N.C[CH-][NH+](CC)CC: energy change 79 ± 1 kcal/mol; Ea = 88 ± 1 kcal/mol

---

From CC(O)[BH-]1[OH+]C1(C)O
- CC1(O)BO1.CCO: energy change 9 ± 1 kcal/mol; Ea = 48 ± 1 kcal/mol
- C[C@H](O)B1O[C@@]1(C)O.[H][H]: energy change 14 ± 1 kcal/mol; Ea = 48 ± 1 kcal/mol

---

From C=C(O)/C(C)=C(\Cl)CC
- CCC1(Cl)CC(O)=C1C: energy change 0 ± 1 kcal/mol; Ea = 44 ± 1 kcal/mol
- CC/C(Cl)=C(\C)C(C)=O: energy change -11 ± 1 kcal/mol; Ea = 56 ± 1 kcal/mol
- C=C1O[C@]1(C)[C@H](Cl)CC: energy change 17 ± 1 kcal/mol; Ea = 73 ± 1 kcal/mol
- C#C/C(C)=C(\Cl)CC.O: energy change 26 ± 1 kcal/mol; Ea = 79 ± 1 kcal/mol

---

From BN(CO)C(S)(N=O)C(C)=N
- CC(=N)C1(N=O)[SH+][BH2-]N1CO: energy change 23 ± 1 kcal/mol; Ea = 24 ± 1 kcal/mol
- BN1CO[C@](C)(N)[C@@]1(S)N=O: energy change -14 ± 1 kcal/mol; Ea = 38 ± 1 kcal/mol
- BNC(S)(N=O)C(C)=N.C=O: energy change 15 ± 1 kcal/mol; Ea = 63 ± 1 kcal/mol
- BN(CO)C(=S)C(C)=N.N=O: energy change 12 ± 2 kcal/mol; Ea = 87 ± 2 kcal/mol
- BN1COC(=N)C1(S)N=O.C: energy change 1 ± 1 kcal/mol; Ea = 88 ± 1 kcal/mol

---

From C=C(F)C(C(C)=N)=C(C)C
- C=C(C)/C(C(=C)F)=C(/C)N: energy change 0 ± 1 kcal/mol; Ea = 30 ± 1 kcal/mol
- CC(=N)C1=C(F)CC1(C)C: energy change 0 ± 1 kcal/mol; Ea = 38 ± 1 kcal/mol
- C=C(F)C1=C(C)NC1(C)C: energy change 9 ± 1 kcal/mol; Ea = 39 ± 1 kcal/mol
- C.C=C(F)C(C#N)=C(C)C: energy change 1 ± 1 kcal/mol; Ea = 99 ± 1 kcal/mol